Substituent effects on [R]C1CS1 with fluoride, calculated (gas phase, no zero-point energy; relative to the pair in contact; lowest routes found)

R = oxiranyl: C1O[C@H]1[C@H]1CS1.[F-] → F[C@@H](C[S-])[C@H]1CO1

| R | barrier (kcal/mol) | reaction energy (kcal/mol) |
|---|---|---|
| ethyl | 7.3 ± 0.4 | -13.8 ± 0.4 |
| H | 1.8 ± 0.3 | -20.7 ± 0.3 |
| 4-pyridyl | 9.2 ± 0.7 | -13.5 ± 0.7 |
| benzyl | 11.5 ± 0.8 | -10.4 ± 0.8 |
| methoxymethyl | 9.8 ± 0.5 | -14.4 ± 0.5 |
| difluoromethyl | 11.9 ± 0.5 | -12.8 ± 0.5 |
| methylsulfonyl | 15.1 ± 0.6 | -4.4 ± 0.6 |
| oxiranyl | 8.4 ± 0.5 | -16.3 ± 0.5 |
| methoxy | 7.8 ± 0.5 | -15.2 ± 0.4 |
| 2-furyl | 10.6 ± 0.6 | -11.8 ± 0.6 |
| 4-cyanophenyl | 10.3 ± 0.8 | -10.0 ± 0.8 |
| cyclobutyl | 8.1 ± 0.6 | -15.2 ± 0.6 |
| 2-thienyl | 6.6 ± 0.6 | -13.5 ± 0.6 |
| acetoxy | 6.9 ± 0.6 | -21.8 ± 0.6 |
| allyl | 9.8 ± 0.5 | -13.3 ± 0.5 |
| isopropyl | 8.7 ± 0.5 | -12.7 ± 0.5 |
| cyanomethyl | 9.6 ± 0.5 | -15.2 ± 0.5 |